Computed reactions, easiest found (gas phase, no zero-point energy; reactants and products apart; closed-shell steps only)

From NC1NC1=S.O=CNCF
* NC(N)C(=S)N(C=O)CF, barrier 183 ± 3 kJ/mol; energy change -163 ± 3 kJ/mol


From CC1=NCOB1
* Cc1[bH-]oc[nH+]1, barrier 234 ± 2 kJ/mol; energy change +50 ± 2 kJ/mol  ([1,2] hydrogen shift)
* CC1=NC=[O+][BH2-]1, barrier 312 ± 2 kJ/mol; energy change +94 ± 2 kJ/mol  (hydrogen shift)
* C=C1BOCN1, barrier 318 ± 2 kJ/mol; energy change +43 ± 2 kJ/mol  ([1,3] hydrogen shift)
* C=C1BOC=N1.[H][H], barrier 393 ± 2 kJ/mol; energy change +140 ± 2 kJ/mol  (loss of hydrogen)
* C=N/C(C)=B\O, barrier 417 ± 2 kJ/mol; energy change +190 ± 2 kJ/mol


From CN1CC=C(O)C(Br)=N1
* CN1C=CC(O)=C(Br)N1, barrier 220 ± 3 kJ/mol; energy change +38 ± 3 kJ/mol  ([1,5] hydrogen shift)
* CN1CCC(=O)C(Br)=N1, barrier 271 ± 3 kJ/mol; energy change -38 ± 3 kJ/mol  ([1,3] hydrogen shift)
* CC1CN=NC(Br)=C1O, barrier 275 ± 3 kJ/mol; energy change 0 ± 3 kJ/mol  ([1,5] shift of a group)
* [CH2-][N+]1=NC(Br)=C(O)CC1, barrier 316 ± 9 kJ/mol; energy change +80 ± 3 kJ/mol  ([1,4] hydrogen shift)
* C=NC/C=C(/O)C(=N)Br, barrier 318 ± 3 kJ/mol; energy change +4 ± 3 kJ/mol


From COC(C)(C)CC#CBr
* C=C(C)OC.C=C=CBr, barrier 245 ± 3 kJ/mol; energy change +68 ± 3 kJ/mol
* CC(C)=CC#CBr.CO, barrier 260 ± 3 kJ/mol; energy change +56 ± 3 kJ/mol  (loss of methanol)


From C=C=C/C(C)=N\CN=C
* C=C/C=C(C)\N=C\N=C, barrier 109 ± 3 kJ/mol; energy change -74 ± 3 kJ/mol  ([1,5] hydrogen shift)
* C#N.C=C=CC(C)N=C, barrier 198 ± 3 kJ/mol; energy change +39 ± 3 kJ/mol  (loss of hydrogen cyanide)


From CS[C@@]1(F)O[C@H]1C(C)=O
* CSC(=O)C(F)C(C)=O, barrier 248 ± 3 kJ/mol; energy change -109 ± 3 kJ/mol
* CSC1(F)O/C1=C(\C)O, barrier 286 ± 3 kJ/mol; energy change +95 ± 3 kJ/mol  ([1,3] hydrogen shift)
* COC(C(C)=O)C(F)=S, barrier 303 ± 3 kJ/mol; energy change -12 ± 3 kJ/mol


From C=CC(O)/C(CC)=N/C
* C=C/C(O)=C(/CC)NC, barrier 258 ± 3 kJ/mol; energy change +17 ± 3 kJ/mol  ([1,3] hydrogen shift)
* C#C.CC/C(=C/O)NC, barrier 308 ± 3 kJ/mol; energy change +184 ± 3 kJ/mol  (loss of acetylene)
* C.C=CC(O)C(=C)N=C, barrier 350 ± 3 kJ/mol; energy change +106 ± 3 kJ/mol  (loss of methane)
* C=CC=O.CC/C=N\C, barrier 412 ± 3 kJ/mol; energy change +82 ± 3 kJ/mol


From NN[C@@H]1OC[C@@H]2CB2O1
* C=CCB=O.NNC=O, barrier 52 ± 3 kJ/mol; energy change -169 ± 3 kJ/mol
* NNC1OBC=CCO1, barrier 199 ± 3 kJ/mol; energy change -111 ± 3 kJ/mol
* N/N=C\OB1CC1CO, barrier 260 ± 3 kJ/mol; energy change -14 ± 3 kJ/mol